Calculated start, saddle point and product (gas phase, no zero-point energy; machine-learned potential, ±0.7 kcal/mol)

CCCC1=C(N)COC=N1 → C=C(N)/C(CCC)=N\C=O (ring opening)

Start (Å)
C 0.81 2.61 -1.95
C 0.80 1.61 -0.81
C -0.44 0.72 -0.82
C -0.51 -0.20 0.36
C -0.28 -1.52 0.33
N -0.06 -2.31 -0.80
C -0.43 -2.31 1.60
O -0.25 -1.50 2.76
C -0.66 -0.21 2.65
N -0.83 0.45 1.58
H -0.06 3.26 -1.90
H 1.70 3.23 -1.93
H 0.77 2.10 -2.92
H 1.69 0.97 -0.85
H 0.84 2.13 0.15
H -1.33 1.35 -0.80
H -0.48 0.16 -1.76
H 0.17 -1.79 -1.63
H 0.61 -3.05 -0.65
H 0.32 -3.09 1.66
H -1.42 -2.78 1.64
H -0.80 0.24 3.62

Saddle point (Å), 29.6 kcal/mol above the start
C 0.49 2.49 -2.05
C 0.54 1.53 -0.87
C -0.70 0.64 -0.80
C -0.67 -0.27 0.39
C -0.19 -1.58 0.30
N 0.63 -1.98 -0.78
C -0.50 -2.41 1.38
O -0.01 -1.37 2.97
C -0.35 -0.21 2.68
N -0.95 0.30 1.58
H -0.38 3.14 -1.98
H 1.38 3.12 -2.09
H 0.42 1.94 -2.99
H 1.44 0.91 -0.94
H 0.62 2.09 0.07
H -1.58 1.28 -0.70
H -0.78 0.05 -1.71
H 1.50 -1.48 -0.84
H 0.80 -2.97 -0.81
H 0.01 -3.35 1.51
H -1.49 -2.35 1.79
H -0.09 0.56 3.40

Product (Å), 4.0 kcal/mol from the start
C 0.06 2.46 -2.17
C 0.38 1.60 -0.96
C -0.71 0.56 -0.71
C -0.45 -0.25 0.53
C 0.17 -1.59 0.39
N 1.10 -1.70 -0.65
C -0.24 -2.64 1.12
O -1.28 -0.74 3.66
C -0.46 -0.32 2.89
N -0.78 0.26 1.66
H -0.88 3.00 -2.02
H 0.84 3.20 -2.36
H -0.05 1.85 -3.07
H 1.34 1.11 -1.11
H 0.47 2.23 -0.07
H -1.66 1.08 -0.57
H -0.79 -0.10 -1.57
H 1.77 -0.95 -0.69
H 1.56 -2.59 -0.69
H 0.21 -3.61 0.99
H -1.07 -2.54 1.80
H 0.61 -0.26 3.13

Bond lengths, start to saddle to product (Å; atoms in order): C7-O8 1.43, 1.96, 3.34